Calculated relative energies of isomers, kcal/mol (gas phase, no zero-point energy; best shapes found; machine-learned potential, ±0.6 kcal/mol)

CC(=O)OC(=[NH2+])CCl  0
C=C(O)OC(=[NH2+])CCl  24
CC(=[OH+])O/C(N)=C/Cl  26

---

CN(C)C(C)(C)[SiH2]Cl  0
C[SiH2]C(C)(Cl)N(C)C  19
C[SiH-]C(C)(Cl)[NH+](C)C  72

---

C[BH-]1CC=NC=C[SH+]1  0
CB/C=C/NC1CS1  1
CB/C=C/N/C=C/S  1
CB/C=C/N=C/CS  4
CB1CC1/N=C/CS  22

---

CO[C@H](C(C)=O)[C@@](C)(N)Cl  0
C=C[C@](O)(OC)[C@@](C)(N)Cl  9
CO[C@@]1([C@@](C)(N)Cl)O[C@H]1C  15